[R]C=C with hydroxylamine (addition): computed barriers for 8 substituents R (gas phase, electronic energies; relative to separate molecules; closed-shell steps only; lowest routes found)

R = mercapto: C=CS.NO → CC(S)ON

barrier, reaction energy (eV)
phenoxy: 1.78 ± 0.03, -1.03 ± 0.03
hydroxymethyl: 1.95 ± 0.02, -0.95 ± 0.02
4-chlorophenyl: 1.98 ± 0.03, -0.76 ± 0.03
mercapto: 2.00 ± 0.02, -0.90 ± 0.02
4-pyridyl: 2.03 ± 0.03, -0.77 ± 0.03
silyl: 2.04 ± 0.02, -0.63 ± 0.02
carboxymethyl: 2.06 ± 0.02, -0.90 ± 0.02
benzyl: 2.23 ± 0.03, -0.88 ± 0.03